Easiest reactions found, calculated (gas phase, electronic energies; products apart; closed-shell steps only; from a machine-learned potential, ±3 kJ/mol)

Reactant: NC1=CCCOC1=C=C(Cl)Cl
Product: NC1=C(C=C(Cl)Cl)OCC=C1
Barrier: 258 kJ/mol
Reaction energy: -57 kJ/mol

Reactant: NC1=CCCOC1=C=C(Cl)Cl
Product: C=C/C=C(/N)C(=O)C=C(Cl)Cl
Barrier: 287 kJ/mol
Reaction energy: -62 kJ/mol

Reactant: NC1=CCCOC1=C=C(Cl)Cl
Product: N=C=CCCOC#CC(Cl)Cl
Barrier: 304 kJ/mol
Reaction energy: 165 kJ/mol

Reactant: NC1=CCCOC1=C=C(Cl)Cl
Product: C=C/C=C(/N)C(O)=C=C(Cl)Cl
Barrier: 309 kJ/mol
Reaction energy: 41 kJ/mol

Reactant: NC1=CCCOC1=C=C(Cl)Cl
Product: N/C(C#CC(Cl)Cl)=C/CC=O
Barrier: 327 kJ/mol
Reaction energy: 25 kJ/mol

Reactant: NC1=CCCOC1=C=C(Cl)Cl
Product: ClC1(Cl)C=C2OCCC=C2N1
Barrier: 346 kJ/mol
Reaction energy: -139 kJ/mol

Reactant: C[C@H]1[BH2-][C@]1(C#[NH+])[C@@H](O)F
Product: BC(C)C(=C=N)C=O.F
Barrier: 171 kJ/mol
Reaction energy: 56 kJ/mol

Reactant: C[C@H]1[BH2-][C@]1(C#[NH+])[C@@H](O)F
Product: CC1[BH2-]C1=C=[NH2+].O=CF
Barrier: 176 kJ/mol
Reaction energy: 87 kJ/mol

Reactant: C[C@H]1[BH2-][C@]1(C#[NH+])[C@@H](O)F
Product: C[C@H]1[BH2-][C@@H]1C#[NH+].O=CF
Barrier: 286 kJ/mol
Reaction energy: 39 kJ/mol